Lowest calculated barriers found (gas phase, electronic energies; reactants and products apart; closed-shell steps only)

reaction, barrier, reaction energy (eV)
C/N=C1/BCOCO1>>C[N+]#C[BH-]1COCO1,0.60 ± 0.02,-0.67 ± 0.02
C/N=C1/BCOCO1>>C=O.C[N+]#C[BH2-]C=O,1.39 ± 0.02,0.95 ± 0.02
C/N=C1/BCOCO1>>C[N+]#C[BH2-]COC=O,1.49 ± 0.03,-0.53 ± 0.02
C/N=C1/BCOCO1>>CNC1=BCOCO1,3.20 ± 0.02,2.25 ± 0.09
C=C1C[C@H](O)N(N)[C@@H]1CF>>C=C(CC=O)C(CF)NN,1.86 ± 0.03,0.50 ± 0.03
C=C1C[C@H](O)N(N)[C@@H]1CF>>C=C(C)C(CF)N(N)C=O,2.52 ± 0.03,-0.14 ± 0.03
C=C1C[C@H](O)N(N)[C@@H]1CF>>C=C1CC(O)N(N)C1=C.F,2.77 ± 0.03,0.15 ± 0.03
C=C1C[C@H](O)N(N)[C@@H]1CF>>C[C@]12C[C@H](O)N(N1)[C@@H]2CF,4.04 ± 0.03,0.62 ± 0.03
C1=C/C(=C\c2ccccc2)[S+]=C1>>C1=CC=CC(=C2C=CC=[S+]2)C=C1,3.72 ± 0.04,0.32 ± 0.04
C=C([BH2-][NH2+]/C=C/CCC)C1=CC1>>CCC[C@H]1[C@H]2CC(=C3C[C@@H]31)[BH2-][NH2+]2,1.82 ± 0.04,-0.87 ± 0.04
C=C[C@H](C(=C)C)[C@@H]1C[C@H]1Br>>C=C(C)C1([C@@H]2C[C@H]2Br)CC1,2.99 ± 0.03,0.16 ± 0.03
CN=C1NON1>>C/N=C(\[NH-])[NH+]=O,1.08 ± 0.09,-0.34 ± 0.09
CN=C1NON1>>C/N=C(/[NH-])[NH+]=O,1.10 ± 0.09,-0.15 ± 0.02
CN=C1NON1>>C=NC1=NON1.[H][H],2.53 ± 0.02,1.25 ± 0.02
CN=C1NON1>>CNC1=NON1,2.75 ± 0.02,-0.26 ± 0.02
CC[C@](C)(OC)[C@H]1C[C@H]1C>>C/C=C(/C)[C@H]1C[C@H]1C.CO,2.89 ± 0.02,0.66 ± 0.02
CC[C@](C)(OC)[C@H]1C[C@H]1C>>CCC(C)(C=C(C)C)OC,3.19 ± 0.09,-0.39 ± 0.02
CC[C@](C)(OC)[C@H]1C[C@H]1C>>C=C(C)CC(C)(CC)OC,3.23 ± 0.09,-0.36 ± 0.02
CC[C@](C)(OC)[C@H]1C[C@H]1C>>C=CCCC(C)(CC)OC,3.26 ± 0.09,-0.25 ± 0.02
CC[C@](C)(OC)[C@H]1C[C@H]1C>>CC.CO/C(C)=C1\CC1C,5.14 ± 0.02,1.12 ± 0.02
CC[C@H](O)[C@@](C)(N)C(=N)N>>[CH2-][C@]([NH3+])(C(=N)N)[C@@H](O)CC,3.26 ± 0.03,3.08 ± 0.03
CC[C@H](O)[C@@](C)(N)C(=N)N>>CC.CC(N)(C=O)C(=N)N,3.79 ± 0.03,0.73 ± 0.03
CC[C@H](O)[C@@](C)(N)C(=N)N>>CC(N)C(=N)N.CCC=O,3.92 ± 0.03,0.82 ± 0.03
CC[C@H](O)[C@@](C)(N)C(=N)N>>CCC(O)C(C)=N.N=CN,4.61 ± 0.03,0.95 ± 0.03
CC[C@H](O)[C@@](C)(N)C(=N)N>>CC[C@H](O)[C@@H](C)N.N=C=N,4.65 ± 0.03,1.19 ± 0.03
C=C/C(Cl)=C(C=O)/N=N\C[SiH3]>>[SiH3]C/N=N\C1=COCC=C1Cl,1.00 ± 0.03,-0.41 ± 0.03
C=C/C(Cl)=C(C=O)/N=N\C[SiH3]>>C=CC([SiH3])(Cl)/C(C=O)=N\N=C,1.67 ± 0.03,-0.34 ± 0.03
C=C/C(Cl)=C(C=O)/N=N\C[SiH3]>>O=CC/C=C(/Cl)[C]/N=N/C[SiH3],1.88 ± 0.03,0.63 ± 0.03
C=C/C(Cl)=C(C=O)/N=N\C[SiH3]>>C=CC(Cl)/C(C=O)=N/N=C/[SiH3],2.93 ± 0.10,-0.33 ± 0.03
C=C/C(Cl)=C(C=O)/N=N\C[SiH3]>>C=CC(Cl)C1=CO[SiH2]CN=N1,3.01 ± 0.04,-1.67 ± 0.03
C=C(C)OCC(C)CC>>C=C(C)CC.CC(C)=O,2.15 ± 0.02,0.13 ± 0.02
C=C(C)OCC(C)CC>>C#CC.CCC(C)CO,3.60 ± 0.02,1.52 ± 0.02
C=C(C)OCC(C)CC>>C=C=C.CCC(C)CO,3.65 ± 0.02,1.58 ± 0.02
C=C(C)OCC(C)CC>>C=C(C)CCC(C)CO,4.89 ± 0.02,-0.04 ± 0.02
C/C(C#N)=C\S.N/C=N/NCBr>>C/C(=C\S)C(=N)N(C=N)NCBr,1.36 ± 0.04,-0.10 ± 0.04
C/C(C#N)=C\S.N/C=N/NCBr>>CC1=C=N[C@H](N)N(NCBr)[C@@H]1S,2.12 ± 0.04,1.83 ± 0.04
C/C(C#N)=C\S.N/C=N/NCBr>>CC(=C=N)C(S)N/C=N/NCBr,2.47 ± 0.04,0.54 ± 0.04
C/C(C#N)=C\S.N/C=N/NCBr>>CC(C#N)[CH-][SH+]N(C=N)NCBr,2.50 ± 0.04,1.79 ± 0.04
C=NC/C(C)=C(/C)CN>>CC1=C(C)CNCNC1,2.07 ± 0.03,-0.40 ± 0.03
C=NC/C(C)=C(/C)CN>>C[C@H]1C=NC[C@]1(C)CN,3.03 ± 0.03,-0.97 ± 0.03
C=NC/C(C)=C(/C)CN>>C[C@]1(CN)CN2C[C@]21C,3.07 ± 0.09,0.54 ± 0.03
C=NC/C(C)=C(/C)CN>>C=NC[C@H](C)[C@]1(C)CN1,3.36 ± 0.03,0.34 ± 0.03
C=NC/C(C)=C(/C)CN>>C=N.C=NC/C(C)=C/C,4.47 ± 0.03,0.94 ± 0.03